Computed barriers and reaction energies (gas phase, no zero-point energy; products apart; closed-shell steps only; machine-learned potential, ±0.6 kcal/mol)

CC[CH2:1][CH2:2]/C(C)=C\[NH2:3] → CC(C=[NH:3])=[CH2:2].CC[CH3:1] (fragmentation): broken C1-C2, N3-H4; formed C1-H4; reaction energy 16.9 kcal/mol, Ea = 71.6 kcal/mol